Substituent effects on [R]COC with phosphine, calculated (gas phase, no zero-point energy; reactants and products apart; closed-shell steps only; lowest routes found; from a machine-learned potential)

R = 2-hydroxyethyl: COCCCO.P → CCCO.COP

barrier, reaction energy (kJ/mol)
R = dimethylphosphino, 365 ± 2, -76 ± 2
R = H, 370 ± 8, -85 ± 1
R = ethyl, 378 ± 9, -63 ± 2
R = isopropyl, 380 ± 9, -64 ± 2
R = 2-hydroxyethyl, 385 ± 9, -61 ± 2